Computed reactions, easiest found (electronic energies, gas phase; products apart; closed-shell steps only; machine-learned potential)

reaction, barrier, reaction energy (kcal/mol)
CP(C)(=O)/C=C/C1CC1 >> C=P(C)(O)/C=C/C1CC1  59.0 ± 0.6  38.6 ± 0.6
CP(C)(=O)/C=C/C1CC1 >> CP(C)(O)=C=CC1CC1  61.9 ± 0.6  48.1 ± 0.6
CP(C)(=O)/C=C/C1CC1 >> C=C/C=C\CP(C)(C)=O  62.7 ± 2.1  -7.6 ± 0.6
CP(C)(=O)/C=C/C1CC1 >> CP(C)(O)=C[C@@H]1[C@@H]2C[C@H]12  71.3 ± 0.6  56.8 ± 0.7
CP(C)(=O)/C=C/C1CC1 >> C#CC1CC1.CP(C)O  76.5 ± 0.6  56.2 ± 0.6